Calculated reaction energies (gas phase, electronic energies; reactants and products apart)

O=NC1(Cl)CCCCO1

| product | reaction energy (kcal/mol) | kind |
|---|---|---|
| Cl.O=NC1=CCCCO1 | 14 ± 1 | loss of hydrogen chloride |
| O=CCCC/C(Cl)=N\O | -12 ± 1 |  |
| O=NC(=O)CCCCCl | 4 ± 2 |  |
| O=[N+]=C(Cl)CCCC[O-] | 61 ± 2 | ring opening |
| C=CCCC(O)(Cl)N=O | 9 ± 1 |  |

C#CCO.C=[N+](C)[O-]

| product | reaction energy (kcal/mol) | kind |
|---|---|---|
| CN1CC=C(CO)O1 | -49 ± 1 | [3+2] cycloaddition |
| CN1CC(CO)=CO1 | -47 ± 1 | [3+2] cycloaddition |
| C=C=CON(C)CO | -18 ± 1 |  |
| C#CC(O)CN(C)O | -22 ± 1 | addition |
| C#CCON(C)CO | -15 ± 1 |  |

O=[N+]([O-])C1C[OH+]1

| product | reaction energy (kcal/mol) | kind |
|---|---|---|
| O=[N+](O)C1CO1 | -9 ± 1 | [1,4] hydrogen shift |
| O=[N+]1OCC1O | -26 ± 1 | [1,4] shift of a group |
| O=[N+]1OC1CO | 7 ± 1 |  |

FC(F)[SiH2][Cl+][Al-]([Cl])([Cl])[Cl]

| product | reaction energy (kcal/mol) | kind |
|---|---|---|
| FC(F)[SiH](Cl)[Cl+][AlH-]([Cl])[Cl] | 17 ± 1 |  |
| F[C](F)([SiH2]Cl)[Al-]([Cl])([Cl])[ClH+] | 41 ± 1 |  |

CO.c1ccncc1

| product | reaction energy (kcal/mol) | kind |
|---|---|---|
| CO.[c-]1cccc[nH+]1 | 44 ± 1 |  |
| COC1C=CN=CC1 | 17 ± 1 | addition |
| COC1CC=CC=N1 | 12 ± 1 | addition |
| OCC1C=CCC=N1 | 5 ± 1 | addition |
| OCC1C=CCN=C1 | 8 ± 1 | addition |
| COC1C=NC=CC1 | 17 ± 1 | addition |

CN1C[C@@H](Br)O[C@@H](F)C1=S

| product | reaction energy (kcal/mol) | kind |
|---|---|---|
| Br.CN1C=COC(F)C1=S | 13 ± 1 | loss of hydrogen bromide |
| CN1CC(Br)OC(F)=C1S | 21 ± 1 | [1,3] hydrogen shift |
| CN1C(=S)[C@H](F)OC[C@@H]1Br | 0 ± 1 |  |
| CN(CC(=O)Br)/C(S)=C\F | 17 ± 1 |  |
| C/N=C/[C@@H](Br)O[C@@H](F)C=S | 32 ± 1 |  |
| C[NH+]1CC(Br)OC(F)=C1[S-] | 43 ± 1 | hydrogen shift |
| CN(/C=C\Br)C(=S)C(O)F | 10 ± 1 |  |

CC(C)=CC(F)CCCN

| product | reaction energy (kcal/mol) | kind |
|---|---|---|
| C=C(C)/C=C/CCCN.F | 11 ± 1 | loss of hydrogen fluoride |
| CC(C)=CC1CCCN1.F | 3 ± 1 | loss of hydrogen fluoride |
| C=CCC(F)C=C(C)C.N | 15 ± 1 | loss of ammonia |
| CC1(C)C[C@@H](F)C[C@H]1CN | -16 ± 1 |  |
| C=N.CCC(F)C=C(C)C | 21 ± 1 |  |

CC1=CCCCOP1

| product | reaction energy (kcal/mol) | kind |
|---|---|---|
| C[C@@H]1[C@H]2CCCOP12 | -4 ± 1 |  |
| CC(=P)CCCC=O | 17 ± 1 |  |
| C=COPC(C)C=C | 20 ± 1 |  |
| C=CC/C=C(/C)PO | 10 ± 1 |  |
| C=C/C(C)=P\OCC | 9 ± 1 |  |
| CCC/C=C(/C)P=O | -4 ± 1 |  |
| C.C1=CCCCOP=1 | 39 ± 1 | loss of methane |

C#CCO.C=C/C=C\OC

| product | reaction energy (kcal/mol) | kind |
|---|---|---|
| COC1C=CCC(CO)=C1 | -58 ± 1 | [4+2] cycloaddition |

CC(S)N(N)/C(N)=C/F

| product | reaction energy (kcal/mol) | kind |
|---|---|---|
| CC([S-])N(N)C(=[NH2+])CF | -1 ± 1 | [1,5] hydrogen shift |
| CC([S-])[NH+](N)/C(N)=C/F | 25 ± 1 | [1,3] hydrogen shift |

O=CO.OCO

| product | reaction energy (kcal/mol) | kind |
|---|---|---|
| OCOC(O)O | -1 ± 1 | addition |
| O.O=COCO | -2 ± 1 |  |

C=C[C@@H]1OCN[C@]1(C)N

| product | reaction energy (kcal/mol) | kind |
|---|---|---|
| C/C=C\OCNC(C)=N | 2 ± 1 |  |
| C=CC(OCN)C(C)=N | 9 ± 1 |  |
| C=C(N)NCO/C=C/C | 11 ± 1 |  |
| C=C[C@H](O)[C@@](C)(N)N=C | 8 ± 1 |  |
| C=C=CC(C)(N)NCO | 23 ± 1 |  |
| C=CCOCNC(=C)N | 17 ± 1 |  |